Addition, calculated (gas phase, no zero-point energy; relative to separate molecules; closed-shell steps only; ±0.6 kcal/mol)

barrier in kcal/mol
C=CO.N#CC(F)(F)F → N=C(CC=O)C(F)(F)F: 16.6
N#CC=O.O=CO → N=C(C=O)OC=O: 21.5
C#N.N#CC(=O)O → N#CC(=O)OC=N: 22.4
C1=CCC=C1.N#C[SiH3] → N=C([SiH3])C1C=CC=C1: 34.6
N#C[N+](=O)[O-].S → N=C(S)[N+](=O)[O-]: 40.9
C=C/C=C\OC.N#CCCO → C=CCC(N=C=CCO)OC: 45.3
C=CC(=C)OC.N#CN → C/C=C(/CN=C=N)OC: 47.5
N#Cc1ccco1.c1ccoc1 → N#Cc1ccc(C2C=CCO2)o1: 50.8
C#N.Nc1ccccc1 → C=NC1C=CC=CC1=N: 55.8
BO.N#Cc1ccccc1 → BOC1C=C(C#N)C=CC1: 68.4